Computed reactions, easiest found (gas phase, electronic energies; relative to separate molecules; products apart, ions in contact; closed-shell steps only; machine-learned potential)

CNC(=O)COP(=O)(OC)OC

| product | reaction energy (kcal/mol) | barrier (kcal/mol) |
|---|---|---|
| COP1(O)(OC)OCC(=O)N1C | 16.8 ± 0.8 | 41.3 ± 0.8 |
| CN/C(O)=C/OP(=O)(OC)OC | 24.2 ± 0.8 | 57.1 ± 0.8 |
| CNC(=O)C1OP1(O)(OC)OC | 44.2 ± 0.8 | 62.5 ± 0.8 |

O=c1cc(C2CCC2)[nH]c(=O)[nH]1

| product | reaction energy (kcal/mol) | barrier (kcal/mol) |
|---|---|---|
| O=c1cc(C2CCC2)nc(O)[nH]1 | 11.2 ± 0.8 | 46.0 ± 0.8 |
| N=C(C=C=O)C1CCC1.N=C=O | 58.8 ± 0.8 | 68.0 ± 0.8 |
| O=C1CC(C2CCC2)=NC(=O)N1 | 14.5 ± 0.8 | 86.0 ± 0.8 |
| O=C1CC(C2CCC2)=[NH+]C([O-])=N1 | 40.2 ± 0.8 | 86.4 ± 0.8 |

CB(P)OC=S.OC1OCNP1

| product | reaction energy (kcal/mol) | barrier (kcal/mol) |
|---|---|---|
| CB(P)OCSP1NCOC1O | -31.9 ± 0.8 | 32.9 ± 0.8 |
| CB(P)OC[S-].OC1OC[NH+]=P1 | 33.0 ± 2.2 | 34.1 ± 2.2 |
| C=S.CB(P)OP1NCOC1O | -15.2 ± 0.8 | 42.5 ± 0.9 |

O=C(CB(O)O)NCCCl

| product | reaction energy (kcal/mol) | barrier (kcal/mol) |
|---|---|---|
| C=C(NCCCl)OB(O)O | 7.7 ± 0.7 | 32.3 ± 0.7 |
| OB(O)C/C(O)=N\CCCl | 18.2 ± 0.7 | 51.5 ± 0.7 |
| C=CNC(=O)CB(O)O.Cl | 15.2 ± 0.7 | 70.1 ± 0.7 |
| CB(O)O.O=C=NCCCl | 25.3 ± 0.7 | 91.4 ± 0.7 |
| C=CCl.NC(=O)CB(O)O | 20.7 ± 0.7 | 92.2 ± 0.7 |

CC(=O)Cl.[OH+]=C1[BH-]2CC21P

| product | reaction energy (kcal/mol) | barrier (kcal/mol) |
|---|---|---|
| CC(Cl)OB1CC(P)=C1O | -43.5 ± 0.7 | 14.7 ± 0.7 |
| CC1(Cl)OBCC(P)=C1O | -59.5 ± 0.7 | 15.9 ± 0.7 |
| C=C(Cl)O[C@]1(P)CB[C@H]1O | 22.2 ± 0.7 | 45.5 ± 0.7 |
| CC=O.[OH+]=C1[BH-]2CC21PCl | -5.6 ± 0.7 | 46.7 ± 0.7 |

CC1=[O+]C(O)C1

| product | reaction energy (kcal/mol) | barrier (kcal/mol) |
|---|---|---|
| C=C1CC=[O+]1.O | 29.5 ± 0.2 | 54.5 ± 0.2 |
| CC1=CC([OH2+])O1 | 36.2 ± 0.2 | 57.9 ± 0.2 |
| CC(=[OH+])/C=C/O | -16.8 ± 0.2 | 83.6 ± 0.2 |

CON(C(C)=O)C1NN1

| product | reaction energy (kcal/mol) | barrier (kcal/mol) |
|---|---|---|
| C/C(O)=N/C1NN1.C=O | -16.9 ± 0.7 | 53.1 ± 0.6 |
| CO/N=C\NNC(C)=O | -23.3 ± 0.6 | 61.9 ± 0.6 |
| C=C(O)N(OC)C1NN1 | 21.4 ± 0.6 | 76.0 ± 0.6 |

[BH3-]/[O+]=C\C=C

| product | reaction energy (kcal/mol) | barrier (kcal/mol) |
|---|---|---|
| BO/C=C\C | -39.7 ± 0.3 | 13.7 ± 0.4 |